Lowest calculated barriers found (electronic energies, gas phase; products apart; machine-learned potential, ±0.6 kcal/mol)

# C/C=C1\N=CNCO1
→ C=O.CC=C=NC=N: Ea = 52 kcal/mol, ΔE = 43 kcal/mol  (retro-[4+2] cycloaddition)
→ C=N/C=N\C(=O)CC: Ea = 58 kcal/mol, ΔE = 1 kcal/mol
→ C=N/C=N\C(O)=C/C: Ea = 65 kcal/mol, ΔE = 13 kcal/mol
→ C=CC1=NCNCO1: Ea = 87 kcal/mol, ΔE = 0 kcal/mol  ([1,5] hydrogen shift)